Calculated relative energies of isomers, kJ/mol (electronic energies, gas phase; best shapes found; from a machine-learned potential, ±2 kJ/mol)

C/C=C(/Cl)C(C)(O)CCC  0
C=C(Cl)C(C)(CCC)OC  41
CCCC(C)(/C=C\Cl)OC  55

C=CB(O)CC=O  0
C=CB(C=O)CO  257
OC[B-]1=CC[O+]=C1  274
OC[B-]1=C[O+]=CC1  324
OC[b-]1cc[oH+]c1  425

CC(/N=C/Cl)POC#N  0
CC(P)/N=C(/Cl)OC#N  74
CC1N=C(Cl)O[C]NP1  115

C=C(C)C#CC(=C)S  0
C=C1SC1=C=C(C)C  53
CC(C)=C=C1CC1=S  92
CC1=C(C2=C(S)C2)C1  187

C=CC/C=C/C([O-])F  0
C=C[CH-]/C=C/C(O)F  14
F[C@H]1[CH-][C@@H]2C[C@H]2CO1  292

CON(C(=O)CC=O)N(C)C  0
CO/N=C(\CC=O)ON(C)C  107
CO/N=C(\C=C\O)ON(C)C  126